Isomers by computed energy, kcal/mol (gas phase, no zero-point energy; best shapes found)

isomer,energy
N/C=C/c1ccco1,0.0
N=CCc1ccco1,3.0 ± 0.6
N=C/C=C1/C=CCO1,11.2 ± 0.6
C1=CC2(CC=N2)OC1,29.3 ± 0.6
N=CC=C=C/C=C\O,34.7 ± 0.6
N=C1CC12C=CCO2,46.4 ± 0.6

---

isomer,energy
N=CC1=NCCC1O,0.0
N=C[C@@]12NCC[C@@H]1O2,17.7 ± 0.6
CC/N=C(/C=N)C=O,18.2 ± 0.6
N=C=C1NCCC1O,24.7 ± 0.6
O[C@@H]1CCN[C@]12C=N2,34.2 ± 0.6

---

isomer,energy
N=C(N)CCF,0.0
NC(N)=CCF,7.5 ± 0.4
C=C(N)NCF,10.4 ± 0.4
NC1(F)CCN1,12.6 ± 0.4
NC1(N)CC1F,25.3 ± 0.4

---

isomer,energy
CC1C[B-]1(C)C#[O+],0.0
C=CC[BH-](C)C#[O+],4.2 ± 0.5
C=CCB(C)C=O,14.6 ± 0.5
C=C/C=[B-](/C)C=[OH+],30.2 ± 0.5

---

isomer,energy
N/C(=C/c1ccncc1)CCO,0.0
N=C(CCO)Cc1ccncc1,0.3 ± 0.8
OCCC1=NC2(C=CN=CC2)C1,36.1 ± 0.8
[NH-]/C(=C\CO)CC1=CC=[N+]=CC1,67.5 ± 2.2

---

isomer,energy
C=CC1=NC(C)(O)CC1,0.0
CC1=CCC(=N)C(C)O1,5.8 ± 0.6
C=CC(=N)CCC(C)=O,6.2 ± 0.6
C=CC(=N)C/C=C(/C)O,18.7 ± 0.6
C=C=C(N)CCC(C)=O,25.5 ± 0.6
CC12CCC(=CCO1)N2,35.0 ± 0.7

---

isomer,energy
N=C(CC1CCC1)C(N)=O,0.0
N=C1C[C@@H]2CC[C@@H]2[C@]1(N)O,9.7 ± 0.7
N=C(O)C(=N)CC1CCC1,16.2 ± 0.7

---

isomer,energy
CC(O)(C=N)CCl,0.0
C[C@@]1(O)[C@@H](N)[C@@H]1Cl,17.3 ± 0.5
C[C@]1(O)[C-](Cl)[C@@H]1[NH3+],79.1 ± 0.5

---

isomer,energy
NC=C=C(O)N[SiH2]N=C=O,0.0
NC#CC1(O)N[SiH2]NC1=O,13.5 ± 0.7
NC#CC(=O)/C(O)=N\[SiH2]N,22.1 ± 0.7
NC#CC1(O)N[SiH2]N=C1O,27.3 ± 0.7

---

isomer,energy
C#CC(C)=N,0.0
C#CC(=C)N,3.6 ± 0.4
C=C1N=C1C,13.9 ± 0.4